Isomers by computed energy, kJ/mol (gas phase, electronic energies; best shapes found; from a machine-learned potential)

C/C=C(\C=N)C(C)OC  0
C=C[C@@H](C=N)[C@H](C)OC  30 ± 3
CO[C@@H](C)C1=CN[C@H]1C  78 ± 3
CO[C@@H](C)[C@H]1C=[NH+][C-]1C  219 ± 3

CC(=N)C(=O)CC=N  0
CC1=NNCCC1=O  7 ± 3
C=C1NNCCC1=O  77 ± 3
CC12NN1CCC2=O  81 ± 3
C=NNC(=C)C(C)=O  89 ± 3
C=C1NNCC=C1O  107 ± 3
C=NNC(=C)C(=C)O  153 ± 3
C=C=C(O)CCN=N  225 ± 3

C#COCNC(=O)O  0
C#CO/C=N/C(O)O  122 ± 2
C#CO/C=N\C(O)O  129 ± 2
C#COC/[N+]([O-])=C/O  291 ± 2
C#COCN1OC1O  323 ± 2

CP(C)/C=C/N  0
CP(C)CC=N  2 ± 2
C=P(C)=CCN  178 ± 2
CP(C)/[C-]=C/[NH3+]  266 ± 2

C=C1PCC(NC)S1  0
C/N=C/CPC(C)=S  41 ± 2
CN/C=C/PC(C)=S  41 ± 2
CN/C=C/P=C(\C)S  46 ± 2
C=C(S)P/C=C/NC  61 ± 2
C=C1S[PH]1=CCNC  200 ± 2

CC(=O)C1(C)CC[N+]([S-])=N1  0
C=C(CC/N=N/S)C(C)=O  55 ± 3
CC(=O)C1(C)CCN1N=S  65 ± 3
C=C1OSNN2CCC12C  147 ± 3
C/C([O-])=C(\C)CCN=[N+]=S  185 ± 9